Easiest reactions found, calculated (gas phase, electronic energies; reactants and products apart; closed-shell steps only)

Reactions of CC=C=C1OCC=C(Br)N1C

| product | barrier (kcal/mol) | reaction energy (kcal/mol) |
|---|---|---|
| C=C/C(Br)=N/C.CC=C=C=O | 33 ± 1 | 11 ± 1 |
| C/C=C1\[C]OCC1/C(Br)=N/C | 53 ± 1 | 9 ± 1 |
| C=N/C(Br)=C\COC#CCC | 55 ± 1 | 20 ± 1 |

Reactions of C[C@H](CN)C(=O)N(N)[C@H](N)Cl

| product | barrier (kcal/mol) | reaction energy (kcal/mol) |
|---|---|---|
| CC(CN)/C(O)=N\N.N=CCl | 44 ± 1 | 27 ± 1 |
| C[C@H](CN)[C@@]1(O)NN1[C@H](N)Cl | 71 ± 1 | 28 ± 1 |

Reactions of C#CCCCS.OC(=S)CBr

| product | barrier (kcal/mol) | reaction energy (kcal/mol) |
|---|---|---|
| O=C(CBr)S/C=C/CCCS | 28 ± 1 | -38 ± 1 |
| O/C(=C\Br)S/C=C/CCCS | 33 ± 1 | -22 ± 1 |
| OC(CBr)SC=C=CCCS | 33 ± 1 | -9 ± 1 |
| C=C(CCCS)S/C(O)=C\Br | 34 ± 1 | -19 ± 1 |
| C#CCCCS.O=C(S)CBr | 38 ± 1 | -1 ± 1 |

Reactions of C=C1CC(SCCl)=CCS1

| product | barrier (kcal/mol) | reaction energy (kcal/mol) |
|---|---|---|
| C=CC1(SCCl)CC(=S)C1 | 49 ± 1 | 18 ± 1 |
| C=C=S.C=CC(=C)SCCl | 57 ± 1 | 42 ± 1 |
| C=C/C(=C\C(=C)S)SCCl | 74 ± 1 | 17 ± 1 |

Reactions of CSC1=NNCC1

| product | barrier (kcal/mol) | reaction energy (kcal/mol) |
|---|---|---|
| CSC1=CC[NH2+][N-]1 | 60 ± 1 | 40 ± 1 |
| CSC1=[NH+][N-]CC1 | 68 ± 1 | 25 ± 1 |
| CSC1CCN=N1 | 110 ± 2 | 6 ± 1 |

Reactions of C=C1B[C@H]2C[C@](F)(OCC)[C@@H]12

| product | barrier (kcal/mol) | reaction energy (kcal/mol) |
|---|---|---|
| BC(=C)[C@H]1C=C[C@]1(F)OCC | 27 ± 1 | 6 ± 1 |
| C#CB[C@@H]1C[C@@](F)(OCC)C1 | 104 ± 1 | -3 ± 1 |